Calculated reaction path (gas phase, electronic energies; machine-learned potential, ±2 kJ/mol)

C#C[C@]1(O)C=C(O)[C@@H]1C → C#C/C(O)=C\C(O)=C\C (ring opening)

17
reactant, positions in Å
C -2.69 0.70 -0.41
C -1.54 0.83 -0.11
C -0.14 0.98 0.31
O -0.06 1.86 1.42
C 0.85 1.32 -0.77
C 1.51 0.16 -0.60
O 2.56 -0.38 -1.24
C 0.64 -0.38 0.50
C -0.08 -1.69 0.24
H -3.71 0.59 -0.69
H -0.85 1.76 1.95
H 0.95 2.18 -1.41
H 2.77 -1.22 -0.83
H 1.13 -0.37 1.48
H -0.57 -1.67 -0.73
H -0.83 -1.87 1.01
H 0.62 -2.53 0.26

17
transition state, 103 kJ/mol above the reactant
C -2.55 0.49 -0.24
C -1.43 0.88 0.01
C -0.16 1.41 0.39
O -0.19 2.32 1.41
C 0.96 1.46 -0.50
C 1.31 0.15 -0.64
O 1.95 -0.39 -1.70
C 0.71 -0.59 0.43
C 0.10 -1.93 0.25
H -3.52 0.14 -0.51
H -1.09 2.38 1.74
H 1.42 2.36 -0.89
H 2.26 -1.27 -1.46
H 1.01 -0.31 1.43
H -0.16 -2.12 -0.79
H -0.83 -1.99 0.84
H 0.75 -2.74 0.60

17
product, -41 kJ/mol relative to the reactant
C -2.61 0.92 0.93
C -1.50 1.33 0.68
C -0.25 1.95 0.40
O -0.16 3.28 0.72
C 0.83 1.35 -0.14
C 0.95 -0.06 -0.49
O 1.76 -0.20 -1.60
C 0.40 -1.09 0.16
C 0.54 -2.52 -0.27
H -3.57 0.52 1.15
H -1.02 3.58 1.00
H 1.69 1.98 -0.35
H 1.93 -1.14 -1.73
H -0.16 -0.88 1.05
H 0.61 -2.63 -1.35
H -0.32 -3.10 0.05
H 1.43 -3.00 0.17

Changing bonds at start, saddle and product (Å; atoms numbered as listed): C3–C8 1.59, 2.18, 3.12


C/C(S)=C/SC(=N)S → CC(S)C=S.N=C=S

15
reactant, positions in Å
C -2.31 -1.06 -0.44
C -0.86 -0.94 -0.07
S -0.45 -1.80 1.39
C -0.01 -0.21 -0.82
S 1.71 -0.11 -0.55
C 2.01 1.42 0.35
N 3.19 1.88 0.46
S 0.72 2.28 1.16
H -2.58 -2.10 -0.58
H -2.51 -0.52 -1.36
H -2.94 -0.66 0.35
H 0.85 -1.48 1.38
H -0.40 0.29 -1.70
H 3.87 1.32 -0.06
H -0.26 1.42 0.81

15
transition state, 159 kJ/mol above the reactant
C -1.18 -1.12 -1.72
C -0.62 -0.73 -0.38
S 0.04 -2.11 0.52
C -1.08 0.43 0.27
S -0.45 0.99 1.70
C 1.75 1.48 0.95
N 2.24 2.19 1.82
S 2.01 0.75 -0.50
H -2.01 -1.82 -1.60
H -0.42 -1.60 -2.33
H -1.54 -0.24 -2.25
H 0.23 -1.42 1.66
H -1.67 1.11 -0.35
H 1.70 2.47 2.62
H 0.50 0.02 -0.60

15
product, 21 kJ/mol relative to the reactant
C -1.64 -1.14 -1.28
C -0.39 -0.83 -0.45
S 0.12 -2.35 0.38
C -0.66 0.35 0.44
S -0.59 0.43 2.05
C 2.25 2.03 0.56
N 1.69 2.87 1.20
S 3.08 1.02 -0.32
H -2.45 -1.48 -0.63
H -1.42 -1.93 -2.00
H -1.97 -0.26 -1.81
H 1.10 -1.80 1.12
H -0.92 1.24 -0.13
H 0.88 2.77 1.80
H 0.41 -0.52 -1.13

Bond lengths, start to saddle to product (Å; atoms in order): S5–C6 1.79, 2.38, 3.58; S8–H15 1.34, 1.69, 3.18; C2–H15 2.60, 1.36, 1.09


COCC1=CCC=N1 → COCC1=NCC=C1 ([1,5] hydrogen shift)

17
reactant, positions in Å
C -0.63 -0.89 2.91
O -0.03 -0.79 1.64
C -0.57 0.28 0.90
C -0.05 0.20 -0.50
C 0.88 0.96 -1.09
C 1.05 0.45 -2.49
C 0.05 -0.66 -2.49
N -0.57 -0.80 -1.37
H -0.48 0.03 3.49
H -1.71 -1.07 2.82
H -0.17 -1.72 3.43
H -0.29 1.23 1.35
H -1.66 0.20 0.88
H 1.43 1.77 -0.65
H 0.83 1.20 -3.25
H 2.06 0.08 -2.68
H -0.16 -1.30 -3.33

17
transition state, 113 kJ/mol above the reactant
C -0.56 -0.58 2.99
O 0.01 -0.64 1.71
C -0.67 0.23 0.81
C -0.07 0.07 -0.55
C 1.14 0.59 -1.00
C 1.27 0.18 -2.33
C 0.05 -0.60 -2.59
N -0.73 -0.62 -1.50
H -0.48 0.43 3.42
H -1.62 -0.86 2.97
H -0.02 -1.28 3.62
H -0.57 1.27 1.16
H -1.73 -0.02 0.77
H 1.82 1.22 -0.45
H 0.21 0.64 -2.97
H 2.10 0.29 -3.01
H -0.17 -1.16 -3.49

17
product, -15 kJ/mol relative to the reactant
C -0.32 -0.31 3.03
O 0.13 -0.46 1.70
C -0.78 0.12 0.79
C -0.21 0.01 -0.59
C 1.21 0.21 -0.92
C 1.31 0.08 -2.25
C -0.07 -0.20 -2.77
N -0.95 -0.24 -1.61
H -0.41 0.75 3.29
H -1.30 -0.79 3.18
H 0.41 -0.79 3.68
H -0.92 1.18 1.03
H -1.75 -0.37 0.82
H 1.99 0.41 -0.20
H -0.42 0.57 -3.46
H 2.19 0.17 -2.85
H -0.13 -1.16 -3.30

Bond lengths, start to saddle to product (Å; atoms in order): C6–H15 1.09, 1.32, 2.16; C7–H15 2.16, 1.30, 1.09